Substituent effects on [R]CC(=O)[O-] ([1,3] hydrogen shift), computed (gas phase, no zero-point energy; closed-shell steps only; lowest routes found; machine-learned potential, ±0.5 kcal/mol)

R = nitro: O=C([O-])C[N+](=O)[O-] → O=C(O)C=[N+]([O-])[O-]

barrier, kcal/mol
O=CCC(=O)[O-] → O=C(O)/C=C/[O-]: 39
CC(=O)CC(=O)[O-] → C/C([O-])=C\C(=O)O: 40
N#Cc1ccc(CC(=O)[O-])cc1 → N#Cc1ccc(/C=C(\[O-])O)cc1: 41
COC(=O)CC(=O)[O-] → CO/C([O-])=C\C(=O)O: 42
CS(=O)(=O)CC(=O)[O-] → CS(=O)([O-])=CC(=O)O: 42
N#CCC(=O)[O-] → N#C/C=C(\[O-])O: 42
O=C([O-])Cc1ccncc1 → [O-]/C(O)=C\c1ccncc1: 42
O=C([O-])C[N+](=O)[O-] → O=C(O)C=[N+]([O-])[O-]: 42
O=C([O-])Cc1ccc(C(F)(F)F)cc1 → [O-]/C(O)=C\c1ccc(C(F)(F)F)cc1: 42
C#CCC(=O)[O-] → C#C/C=C(\[O-])O: 44
O=C([O-])Cc1ccc(Cl)cc1 → [O-]/C(O)=C\c1ccc(Cl)cc1: 44
O=C([O-])Cc1ccccc1 → [O-]/C(O)=C\c1ccccc1: 45
O=C([O-])Cc1cccs1 → [O-]/C(O)=C\c1cccs1: 45
CC#CCC(=O)[O-] → CC#C/C=C(\[O-])O: 46
O=C([O-])Cc1ccco1 → [O-]/C(O)=C\c1ccco1: 46
O=C([O-])CC(F)(F)F → [O-]/C(O)=C\C(F)(F)F: 46
C=CCC(=O)[O-] → C=C/C=C(\[O-])O: 47
C=C(C)CC(=O)[O-] → C=C(C)/C=C(\[O-])O: 47
CSCC(=O)[O-] → CS/C=C(\[O-])O: 48
NC(=O)CC(=O)[O-] → N/C([O-])=C\C(=O)O: 48
O=C([O-])CBr → [O-]/C(O)=C\Br: 49
O=C([O-])CB(O)O → O=C(O)C=[B-](O)O: 50
O=C([O-])CCl → [O-]/C(O)=C\Cl: 50
O=C([O-])COC(F)(F)F → [O-]/C(O)=C\OC(F)(F)F: 51
O=C([O-])CC(F)F → [O-]/C(O)=C\C(F)F: 51
O=C([O-])CS → [O-]/C(O)=C\S: 51
O=C([O-])CC1CC1 → [O-]/C(O)=C\C1CC1: 52
CN(C)CC(=O)[O-] → CN(C)/C=C(\[O-])O: 53
CC(C)(C)CC(=O)[O-] → CC(C)(C)/C=C(\[O-])O: 53
C=CCCC(=O)[O-] → C=CC/C=C(\[O-])O: 53
O=C([O-])COc1ccccc1 → [O-]/C(O)=C\Oc1ccccc1: 53
O=C([O-])CC1CO1 → [O-]/C(O)=C\C1CO1: 53
CC(=O)CCC(=O)[O-] → CC(=O)C/C=C(\[O-])O: 53
CC(C)CC(=O)[O-] → CC(C)/C=C(\[O-])O: 53
O=C([O-])CC1CCC1 → [O-]/C(O)=C\C1CCC1: 54
COCCC(=O)[O-] → COC/C=C(\[O-])O: 54
N#CCCC(=O)[O-] → N#CC/C=C(\[O-])O: 54
O=C([O-])CCc1ccccc1 → [O-]/C(O)=C\Cc1ccccc1: 54
CC(=O)OCC(=O)[O-] → CC(=O)O/C=C(\[O-])O: 54
CC(=O)[O-] → C=C([O-])O: 54
CCCC(=O)[O-] → CC/C=C(\[O-])O: 54
NCCC(=O)[O-] → NC/C=C(\[O-])O: 54
C#CCCC(=O)[O-] → C#CC/C=C(\[O-])O: 55
CCC(=O)[O-] → C/C=C(\[O-])O: 55
O=C([O-])CF → [O-]/C(O)=C\F: 55
COCC(=O)[O-] → CO/C=C(\[O-])O: 55
O=C([O-])CCCO → [O-]/C(O)=C\CCO: 56
O=C([O-])CCO → [O-]/C(O)=C\CO: 56
NCC(=O)[O-] → N/C=C(\[O-])O: 57
CC(=O)NCC(=O)[O-] → CC(=O)N/C=C(\[O-])O: 59
O=C([O-])CO → [O-]/C(O)=C\O: 64